Calculated relative energies of isomers, kJ/mol (gas phase, no zero-point energy; best shapes found; machine-learned potential)

| isomer | energy |
|---|---|
| C=C(C(N)=O)N(C)SC | 0 |
| C=C(C(=N)O)N(C)SC | 51 ± 3 |
| CS/[N+](C)=C(\C)C(=N)[O-] | 121 ± 3 |

| isomer | energy |
|---|---|
| C=C1OC=CC(=O)C1C | 0 |
| C=C1OC=CC(O)=C1C | 19 ± 2 |
| C=CC(=C)O/C=C\C=O | 113 ± 2 |
| C=COC(=C)C(C)=C=O | 117 ± 2 |
| C=CC(=C)OCC=C=O | 125 ± 2 |

| isomer | energy |
|---|---|
| O=COCCC(=O)Cl | 0 |
| O=C1OCCC(Cl)O1 | 5 ± 2 |
| O=C1OCC(Cl)CO1 | 17 ± 2 |
| O=C(O)OC/C=C/Cl | 20 ± 2 |
| C=CC(Cl)OC(=O)O | 21 ± 2 |
| O=CCCOC(=O)Cl | 34 ± 2 |

| isomer | energy |
|---|---|
| O=CC1(CO)CSN=C1Cl | 0 |
| O=COCC1=C(Cl)NSC1 | 4 ± 3 |
| O[C@H]1OC[C@]12CSN=C2Cl | 48 ± 3 |

| isomer | energy |
|---|---|
| CN1CC(=O)C=NS1 | 0 |
| CN1SN=CC1C=O | 30 ± 2 |
| CN1SN=C/C1=C\O | 51 ± 2 |
| CN1SN=CC12CO2 | 107 ± 2 |
| CN1SN=C=C1CO | 175 ± 2 |

| isomer | energy |
|---|---|
| CC1(O)CCC(=S)NC1 | 0 |
| CCC(=S)NCC(C)=O | 13 ± 3 |
| CC1(O)CCC(S)=NC1 | 38 ± 3 |
| C[C@]12CC[C@](S)(NC1)O2 | 57 ± 3 |
| C[C@]12CC[C@]([S-])([NH2+]C1)O2 | 117 ± 3 |
| C=NC(=S)CCC(C)O | 120 ± 3 |
| CC(O)(C=N)CCC=S | 124 ± 3 |
| CC1(O)CC=C([S-])[NH2+]C1 | 127 ± 3 |

| isomer | energy |
|---|---|
| CN[C@H]1OCP([C@](C)(O)F)O1 | 0 |
| CNCOP(C=O)C(C)(O)F | 70 ± 3 |
| C=NCOP(CO)C(C)(O)F | 85 ± 3 |
| CN1COP(C(C)(O)F)CO1 | 180 ± 3 |

| isomer | energy |
|---|---|
| N=CC1(ON)CN1 | 0 |
| C=[NH+][C-](C=N)ON | 58 ± 2 |
| N=CNC[C]ON | 129 ± 2 |
| N=[C-]C1(ON)C[NH2+]1 | 281 ± 2 |

| isomer | energy |
|---|---|
| C=CCNC(C)=S | 0 |
| C=CC/N=C(\C)S | 53 ± 2 |
| C=C(S)N1CC1C | 118 ± 2 |

| isomer | energy |
|---|---|
| COC(=O)C(C)(N)Cl | 0 |
| CC(=N)C(O)(O)CCl | 34 ± 2 |
| CC(N)(Cl)C(=O)CO | 40 ± 2 |
| CC(=N)C(O)(Cl)CO | 56 ± 2 |
| C[C@](N)(Cl)[C@@]1(O)CO1 | 107 ± 2 |